[R]COC(=S)CCC: calculated barriers against R (gas phase, no zero-point energy; products apart; closed-shell steps only; lowest routes found; ±0.6 kcal/mol)

R = fluoro: CCCC(=S)OCF → CCCC=S.O=CF

barrier relative to R = H, reaction energy (kcal/mol)
R = dimethylamino, -25.6, +3.5
R = benzyl, -10.4, +24.0
R = fluoro, -8.7, +10.3
R = methyl, -8.1, +23.4
R = H, 0.0, +28.9
R = cyanomethyl, +2.8, +25.9
(R = H: 81.6 kcal/mol)